Calculated relative energies of isomers, kJ/mol (gas phase, electronic energies; best shapes found; from a machine-learned potential)

| isomer | energy |
|---|---|
| CC[C@@]12SCC[C@@H]1S2 | 0 |
| CCSC(=C=S)CC | 100 ± 2 |
| C/C=[S+]\C(=C\[S-])CC | 186 ± 2 |

| isomer | energy |
|---|---|
| CNC(=S)C(C)(F)S | 0 |
| CN[C@@]1(F)S[C@@]1(C)S | 68 ± 2 |
| CNC(F)(S)C(C)=S | 69 ± 2 |
| C=C(S)C(F)(S)NC | 82 ± 2 |
| C/[NH+]=C(\F)C(C)([S-])S | 119 ± 2 |

| isomer | energy |
|---|---|
| CCO/C=C(/C)C=O | 0 |
| C[C@@H](C=O)[C@H]1CCO1 | 35 ± 1 |
| C=COC/C(C)=C\O | 49 ± 1 |

| isomer | energy |
|---|---|
| C=C([NH-])/C(C)=[NH+]/NC | 0 |
| CNN/C(C)=C1/CN1 | 9 ± 2 |
| CN/N=C(\C)[C-]1C[NH2+]1 | 101 ± 2 |

| isomer | energy |
|---|---|
| CC#CCC([O-])(CNC(C)=O)OC | 0 |
| CC#CCC(O)(C/N=C(/C)[O-])OC | 7 ± 4 |
| COC1(CNC(C)=O)C[C-]=C(C)O1 | 60 ± 4 |

| isomer | energy |
|---|---|
| CNCC1CCC(N)=N1 | 0 |
| CNCC1CCC(=N)N1 | 11 ± 3 |
| CN1C[C@@H]2CC[C@@]1(N)N2 | 37 ± 3 |
| CCC(CNC)N=C=N | 82 ± 3 |
| C/C=C(N)\N=C/CNC | 124 ± 3 |
| C[NH2+]CC1=N[C-](N)CC1 | 270 ± 3 |

| isomer | energy |
|---|---|
| COC(O)(/C=C(\[O-])O)CC(C)C | 0 |
| COC([O-])(CC(=O)O)CC(C)C | 16 ± 2 |
| COC(O)([CH-]C(C)C)CC(=O)O | 175 ± 3 |

| isomer | energy |
|---|---|
| BNSC(C)(F)CCC | 0 |
| CCCC(C)(F)[NH+]1[BH2-]S1 | 24 ± 3 |
| CCC/C(C)=[S+]\N[BH2-]F | 42 ± 3 |

| isomer | energy |
|---|---|
| C/C=C/N=C1/NCC1C | 0 |
| C/C=C/NC1=NCC1C | 7 ± 3 |
| CC/C=N/C1=C(C)CN1 | 45 ± 3 |

| isomer | energy |
|---|---|
| N/C=C1\C(F)=C(F)C(=O)C1O | 0 |
| N[C@@H]1C2=C(F)[C@@H](F)C(=O)O[C@H]21 | 148 ± 3 |
| NC1C=C1/C(F)=C(/F)C(=O)O | 159 ± 3 |
| NC1C(O)=C1/C(F)=C(/F)C=O | 212 ± 3 |
| N[C@@H]1/C(=C(\F)C(F)=C=O)[C@H]1O | 258 ± 3 |